Substituent effects on [R]C(C=C)OC(C)=N, computed (gas phase, electronic energies; closed-shell steps only; lowest routes found; ±0.7 kcal/mol)

R = 2-oxopropyl: C=CC(CC(C)=O)OC(C)=N → CC(=O)C[C@@H]1OC(C)=N[C@H]1C

barrier, reaction energy (kcal/mol)
ethyl: 54.8, -19.6
cyclobutyl: 55.0, -19.9
methoxymethyl: 55.2, -20.2
2-oxopropyl: 55.8, -19.3
dimethylphosphino: 55.8, -20.6
chloro: 56.4, -20.1
methylthio: 57.8, -20.7
isopropyl: 73.9, -20.5
2-furyl: 74.9, -20.0
H: 75.1, -18.0
ethynyl: 75.6, -19.6
bromo: 77.8, -19.5
mercapto: 78.0, -17.9
acetoxy: 78.8, -20.7
amino: 80.7, -18.7